Easiest reactions found, calculated (electronic energies, gas phase; products apart; ±0.8 kcal/mol)

**C#C[C@H](NC)N(C)[C@@](C)(Cl)Br**

| product | reaction energy (kcal/mol) | barrier (kcal/mol) | kind |
|---|---|---|---|
| C/N=C(/C)Cl.CNC=C=CBr | 3.0 | 30.0 |  |
| C/N=C(/C)Br.CNC=C=CCl | 3.7 | 32.3 |  |
| C=C=CNC.C=NC(C)(Cl)Br | 14.3 | 46.0 |  |
| C#C.C/N=C\N(C)C(C)(Cl)Br | 17.2 | 63.5 | loss of acetylene |
| C#C.C/N=C/N(C)C(C)(Cl)Br | 11.1 | 63.6 | loss of acetylene |